Calculated barriers (gas phase, electronic energies; relative to separate molecules; closed-shell steps only)

{
  "reactant": "C=CCC(=C)N(N)C=O",
  "reactions_kcal_mol": [
    {
      "product": "C=CC/C(CC=O)=N\\N",
      "barrier": 58,
      "error": 1,
      "type": "[1,3] shift of a group"
    },
    {
      "product": "C=C1CC(C)NN1C=O",
      "barrier": 61,
      "error": 1
    },
    {
      "product": "C=C1C=CCOCN1N",
      "barrier": 72,
      "error": 1
    },
    {
      "product": "NN(C=O)C1C=CCC1",
      "barrier": 72,
      "error": 1
    },
    {
      "product": "C#CN(N)C=O.C=CC",
      "barrier": 80,
      "error": 1,
      "type": "loss of propene"
    },
    {
      "product": "C=C/C=C1\\COCN1N",
      "barrier": 89,
      "error": 2
    },
    {
      "product": "NN(C=O)C1=CCCC1",
      "barrier": 106,
      "error": 1
    }
  ]
}

---

{
  "reactant": "CCN(O)C(=O)SC#CO",
  "reactions_kcal_mol": [
    {
      "product": "CCN(O)C(=O)[S+]=C=C[O-]",
      "barrier": 57,
      "error": 1,
      "type": "[1,2] hydrogen shift"
    },
    {
      "product": "C/C=N/C(=O)SC#CO.O",
      "barrier": 67,
      "error": 1,
      "type": "loss of water"
    },
    {
      "product": "C/C=N\\C(=O)SC#CO.O",
      "barrier": 70,
      "error": 1,
      "type": "loss of water"
    }
  ]
}

---

{
  "reactant": "CC(O)C1=C=CONC1",
  "reactions_kcal_mol": [
    {
      "product": "C=N.CC(O)C#CC=O",
      "barrier": 18,
      "error": 1,
      "type": "retro-[4+2] cycloaddition"
    }
  ]
}

---

{
  "reactant": "CC(C)=C1NNCC(N)C1=O",
  "reactions_kcal_mol": [
    {
      "product": "C=C(C)C1=C(O)C(N)CNN1",
      "barrier": 34,
      "error": 1,
      "type": "[1,5] hydrogen shift"
    },
    {
      "product": "C=C(C)[C@@]12NNC[C@H](N)[C@@H]1O2",
      "barrier": 64,
      "error": 1
    }
  ]
}

---

{
  "reactant": "C/C(Br)=C(\\C)CCCN",
  "reactions_kcal_mol": [
    {
      "product": "C=CC/C(C)=C(/C)Br.N",
      "barrier": 74,
      "error": 1,
      "type": "loss of ammonia"
    },
    {
      "product": "C[C@@]1(CCN)C[C@]1(C)Br",
      "barrier": 89,
      "error": 2
    }
  ]
}

---

{
  "reactant": "C/C=C(/C)C(C)=O",
  "reactions_kcal_mol": [
    {
      "product": "C=C/C(C)=C(/C)O",
      "barrier": 33,
      "error": 1,
      "type": "[1,5] hydrogen shift"
    },
    {
      "product": "C=C(O)/C(C)=C\\C",
      "barrier": 66,
      "error": 1,
      "type": "[1,3] hydrogen shift"
    },
    {
      "product": "C=C[C@@]1(C)O[C@@H]1C",
      "barrier": 78,
      "error": 1
    }
  ]
}

---

{
  "reactant": "C=C=C1NCOC1=O",
  "reactions_kcal_mol": [
    {
      "product": "C=C=C(N=C)C(=O)O",
      "barrier": 40,
      "error": 1
    },
    {
      "product": "C#CC1=C(O)OCN1",
      "barrier": 52,
      "error": 1,
      "type": "[1,5] hydrogen shift"
    },
    {
      "product": "C=CC1=NCOC1=O",
      "barrier": 58,
      "error": 1,
      "type": "[1,3] hydrogen shift"
    },
    {
      "product": "C=Cc1[nH+]coc1[O-]",
      "barrier": 70,
      "error": 1,
      "type": "[1,4] hydrogen shift"
    },
    {
      "product": "C=C=C(C=O)NC=O",
      "barrier": 77,
      "error": 1
    }
  ]
}

---

{
  "reactant": "NNC(F)F.OCC1CCP1",
  "reactions_kcal_mol": [
    {
      "product": "NNC(F)(F)PCCCCO",
      "barrier": 83,
      "error": 1
    }
  ]
}